Calculated reaction energies (gas phase, no zero-point energy; products apart; ±2 kJ/mol)

From C=C(N)C(=S)OC#CCl
  NC(=C=S)CC(Cl)=C=O   energy change -98 kJ/mol
  C=c1[nH]/c(=C\Cl)oc1=S   energy change -221 kJ/mol
  C=C1NC1(S)OC#CCl   energy change 161 kJ/mol

---

From C=C[C@]1(C)COC[C@@H](O)O1
  C=CC(C)(O)COCC=O   energy change 41 kJ/mol
  C=CC1(C)COC=CO1.O   energy change 56 kJ/mol
  C=C/C(C)=C\OCC(O)O   energy change 20 kJ/mol
  C=CC(C)(O)CO/C=C/O   energy change 75 kJ/mol
  C=CC(C)(COC)OC=O   energy change 4 kJ/mol
  C=CC(C)(CO)OC(=C)O   energy change 43 kJ/mol
  C[C@@H]1[C@]2(C)COC[C@@]1(O)O2   energy change -19 kJ/mol
  C=CC(C)(C)OC(O)C=O   energy change 0 kJ/mol

---

From C=C1C(C)(C)[C@H](O)C[C@]1(N)O
  C=C1C(=O)CC(O)C1(C)C.N   energy change 30 kJ/mol
  CC(C)=C(C)C(N)(O)CC=O   energy change 47 kJ/mol
  C=C1C(=N)CC(O)C1(C)C.O   energy change 50 kJ/mol
  C=C1C(C)(C)C=CC1(N)O.O   energy change 63 kJ/mol
  CC(C)=C(C)C(N)(O)/C=C/O   energy change 95 kJ/mol
  C=C(C(C)C)C(N)(O)CC=O   energy change 52 kJ/mol

---

From C=NCCOCS
  C1COCSCN1   energy change -52 kJ/mol
  C=NCCO.C=S   energy change 76 kJ/mol
  C=CN=C.OCS   energy change 55 kJ/mol